Lowest calculated barriers found (gas phase, electronic energies; reactants and products apart; closed-shell steps only)

# CB1CCC1=O.O=CC(=O)CCl

| product | reaction energy (kcal/mol) | barrier (kcal/mol) |
|---|---|---|
| CB1CC=C1OC(O)(C=O)CCl | -10 ± 1 | 23 ± 1 |

* * *

# NN/C([SiH3])=C/Br

| product | reaction energy (kcal/mol) | barrier (kcal/mol) |
|---|---|---|
| N/N=C(\[SiH3])CBr | -10 ± 1 | 53 ± 1 |
| NN=C=CBr.[SiH4] | +36 ± 1 | 84 ± 2 |

* * *

# C[C@H]1ON2CO[C@]12C

| product | reaction energy (kcal/mol) | barrier (kcal/mol) |
|---|---|---|
| C=NOC(C)C(C)=O | -31 ± 1 | 31 ± 1 |
| C=O.CC1=NOC1C | +2 ± 1 | 46 ± 1 |

* * *

# C=C1C=CNC[SiH2]1

| product | reaction energy (kcal/mol) | barrier (kcal/mol) |
|---|---|---|
| C=C1C=CN[SiH]1C | -29 ± 1 | 67 ± 2 |
| CC1=CC=NC[SiH2]1 | -1 ± 1 | 72 ± 1 |
| C1=C2CC1NC[SiH2]2 | +48 ± 1 | 78 ± 1 |
| C=[NH+]/C=C\C(=C)[SiH2-] | +75 ± 2 | 79 ± 2 |
| CC1=[SiH]CNC=C1 | +22 ± 1 | 80 ± 1 |